Easiest computed reactions found for C[Si](C)(C)CN=C=O, by partner (electronic energies, gas phase; relative to separate molecules; from a machine-learned potential, ±0.03 eV)

boron trifluoride: C[Si](C)(C)C/N=C(\F)OB(F)F, barrier 1.20 eV, ΔE +0.47 eV
hydroxylamine: C[Si](C)(C)C/N=C(/O)NO, barrier 1.67 eV, ΔE -0.16 eV
formic acid: C[Si](C)(C)C/N=C(\O)OC=O, barrier 0.86 eV, ΔE +0.16 eV
methanol: CO/C(O)=N/C[Si](C)(C)C, barrier 1.62 eV, ΔE -0.36 eV